Isomers, calculated energies in kJ/mol (gas phase, electronic energies; best shapes found; from a machine-learned potential, ±4 kJ/mol)

Nc1ccc(C(CF)OB(F)F)cc1 < Nc1ccc(C2C[O+]2[B-](F)(F)F)cc1 < NC1=CC/C(=C\C=[O+]/[B-](F)(F)F)C=C1 < NC1=C=CC(C2C[O+]2[B-](F)(F)F)=CC1
0, 33, 55, 330